Easiest reactions found, calculated (gas phase, electronic energies; reactants and products apart; closed-shell steps only; from a machine-learned potential)

C[C@@H]1CCO[C@]1(C)OC#N
→ C=C1OCCC1C.N=C=O: barrier 21.9 ± 0.7 kcal/mol, reaction energy 0.4 ± 0.7 kcal/mol
→ CC(=O)C(C)CCOC#N: barrier 60.7 ± 0.7 kcal/mol, reaction energy 6.8 ± 0.7 kcal/mol
→ C=C[C@@H](C)[C@](C)(O)OC#N: barrier 86.2 ± 0.7 kcal/mol, reaction energy 10.2 ± 0.7 kcal/mol
→ C/C(CCO)=C(\C)OC#N: barrier 92.8 ± 0.7 kcal/mol, reaction energy 21.0 ± 0.7 kcal/mol


Cc1nn(C)sn(C)[nH]1.[SiH3][C@@H]1C[C@H]1S
→ CS[C@@H]1C[C@H]1[SiH3].Cn1[nH][c-][nH+]n(C)s1: barrier 98.2 ± 1.1 kcal/mol, reaction energy 36.2 ± 1.0 kcal/mol


CCCC(=N)[O-]
→ C[CH-]CC(N)=O: barrier 38.1 ± 0.4 kcal/mol, reaction energy 37.5 ± 0.4 kcal/mol
→ CC/C=C(/[NH-])O: barrier 55.1 ± 0.4 kcal/mol, reaction energy 29.0 ± 0.4 kcal/mol
→ CC/C=C(/N)[O-]: barrier 56.1 ± 0.4 kcal/mol, reaction energy 16.0 ± 0.4 kcal/mol


CC(C)(C)/[O+]=C(\F)CCF
→ CC(C)C/[O+]=C(\F)CCF: barrier 23.9 ± 0.7 kcal/mol, reaction energy 8.1 ± 0.7 kcal/mol